[R]C1C=CCC1 with 1,3-butadiene ([4+2] cycloaddition): computed barriers for 6 substituents R (electronic energies, gas phase; relative to separate molecules; lowest routes found; machine-learned potential)

R = ethynyl: C#CC1C=CCC1.C=CC=C → C#C[C@@H]1CC[C@H]2CC=CC[C@H]21

| R | barrier (kJ/mol) | reaction energy (kJ/mol) |
|---|---|---|
| H | 98 ± 2 | -172 ± 2 |
| silyl | 107 ± 3 | -171 ± 3 |
| bromo | 90 ± 3 | -169 ± 3 |
| ethynyl | 108 ± 2 | -178 ± 2 |
| propynyl | 108 ± 2 | -178 ± 2 |
| dimethylphosphino | 109 ± 4 | -171 ± 4 |